Lowest calculated barriers found (gas phase, electronic energies; relative to separate molecules; products apart, ions in contact; closed-shell steps only; machine-learned potential)

Reactant: CCC1(N)CCC1
Product: C=C.C=C(N)CC
Barrier: 65.0 ± 2.1 kcal/mol
Reaction energy: 18.6 ± 0.5 kcal/mol

Reactant: CCC1(N)CCC1
Product: CCC1=CCC1.N
Barrier: 75.0 ± 0.5 kcal/mol
Reaction energy: 19.6 ± 0.5 kcal/mol

Reactant: CCC1(N)CCC1
Product: CCCC(=N)CC
Barrier: 85.2 ± 0.5 kcal/mol
Reaction energy: -10.4 ± 0.5 kcal/mol

Reactant: CCC1(N)CCC1
Product: C=CC[C-]([NH3+])CC
Barrier: 95.9 ± 0.7 kcal/mol
Reaction energy: 59.2 ± 0.5 kcal/mol

Reactant: CCC1(N)CCC1
Product: CC[C@H]1CC[C@H]1N
Barrier: 117.2 ± 0.5 kcal/mol
Reaction energy: 2.0 ± 0.5 kcal/mol

---

Reactant: O=C=C1CC[NH+]1[BH2-]C1COC1
Product: C=C[BH2-][NH+]1CCC1=C=O.C=O
Barrier: 65.0 ± 0.8 kcal/mol
Reaction energy: 10.7 ± 0.8 kcal/mol

Reactant: O=C=C1CC[NH+]1[BH2-]C1COC1
Product: [O+]#CC1C[CH-][NH+]1[BH2-]C1COC1
Barrier: 88.4 ± 0.8 kcal/mol
Reaction energy: 52.7 ± 2.2 kcal/mol

---

Reactant: N#C[C@]12C=C[C@H]1C2
Product: N#CC1=CC=CC1
Barrier: 23.7 ± 2.1 kcal/mol
Reaction energy: -48.6 ± 0.5 kcal/mol

Reactant: N#C[C@]12C=C[C@H]1C2
Product: C=C1C=CC1C#N
Barrier: 71.1 ± 2.1 kcal/mol
Reaction energy: -16.2 ± 0.5 kcal/mol

Reactant: N#C[C@]12C=C[C@H]1C2
Product: N#CC1=CCC=C1
Barrier: 74.0 ± 0.6 kcal/mol
Reaction energy: -47.2 ± 0.5 kcal/mol

---

Reactant: OC(=S)OC1NCCO1
Product: C1=[NH+]CCO1.[O-]C(O)=S
Barrier: 5.2 ± 0.6 kcal/mol
Reaction energy: 3.9 ± 0.6 kcal/mol

Reactant: OC(=S)OC1NCCO1
Product: O=C(S)OC1NCCO1
Barrier: 30.2 ± 0.6 kcal/mol
Reaction energy: -3.8 ± 0.6 kcal/mol

Reactant: OC(=S)OC1NCCO1
Product: O=C=S.O=CNCCO
Barrier: 30.6 ± 0.6 kcal/mol
Reaction energy: -16.7 ± 0.6 kcal/mol

Reactant: OC(=S)OC1NCCO1
Product: O=C=S.OC1NCCO1
Barrier: 45.1 ± 0.6 kcal/mol
Reaction energy: -6.4 ± 0.6 kcal/mol

---

Reactant: CC(=O)[NH2+]CC(C)C
Product: C/C(O)=[NH+]/CC(C)C
Barrier: 40.3 ± 0.6 kcal/mol
Reaction energy: -12.6 ± 0.6 kcal/mol

---

Reactant: CCC#CC1CPC=C(C)S1
Product: C=CC#CCC.CC(=S)C=P
Barrier: 73.0 ± 2.1 kcal/mol
Reaction energy: 40.1 ± 0.8 kcal/mol

---

Reactant: CN1CNSC1.N=CC=O
Product: C=N.CN1CSN(C=O)C1
Barrier: 87.7 ± 0.7 kcal/mol
Reaction energy: -6.8 ± 0.7 kcal/mol

---

Reactant: N=C1OCOC=C1SO
Product: C=O.N=C=C(C=O)SO
Barrier: 47.9 ± 0.6 kcal/mol
Reaction energy: 37.1 ± 0.6 kcal/mol

Reactant: N=C1OCOC=C1SO
Product: N=C1OCOCC1=S=O
Barrier: 50.0 ± 0.7 kcal/mol
Reaction energy: 10.1 ± 0.7 kcal/mol

Reactant: N=C1OCOC=C1SO
Product: N=C1OCOC2C1S2=O
Barrier: 74.4 ± 2.1 kcal/mol
Reaction energy: 20.9 ± 0.7 kcal/mol